[1,4] hydrogen shift: 10 computed examples (electronic energies, gas phase; closed-shell steps only; machine-learned potential)

reaction energy in kJ/mol
C=CCCC([O-])(CC(C)=O)OC | [CH2-]/C=C\CC(O)(CC(C)=O)OC | 76 ± 2
CC1CSC=C/C1=C\O | CC1C[S+]=CC/C1=C\[O-] | 198 ± 9
CC#CN(N)C(C)N | C/C=[C-]/[N+](=N)C(C)N | 58 ± 2
COC(C)([O-])CC(F)F | COC(C)(O)C[C-](F)F | 117 ± 3
O=C=C1NCCON1CF | [O-]/C=C1\NCCO\[N+]1=C/F | 54 ± 3
CSC1=C(C)SC[Si]1(C)O | C/[S+]=C1/[C@@H](C)SC[Si@]1(C)[O-] | 196 ± 3
C=C=C1OC=C1S | C=CC1=C([S-])C=[O+]1 | 68 ± 9
C=CCCC(C)([O-])OC | [CH2-]/C=C/CC(C)(O)OC | 68 ± 2
CCN=C=C(N)N(O)C#N | CCN=C=C(N)N([O-])C#[NH+] | 113 ± 3
COC(C)([O-])CC1CC1 | COC(C)(O)C[C-]1CC1 | 121 ± 2